Hydrogen transfer between molecules: 6 computed examples (gas phase, no zero-point energy; relative to separate molecules; products in contact; closed-shell steps only)

(barrier, reaction energy; kcal/mol)
CN(C)/C=C/C(N)=O.[CH2-][S+](C)C | CN(C)/C=C/C(=N)[O-].C[S+](C)C | 15 ± 1 | 3 ± 1
ClC1=CCN=C1.N=C(CN)NO | ClC1=C[N-]CC1.N=C(CN)[NH+]=O | 46 ± 2 | 32 ± 2
CC(=C=S)C#N.CC(O)C(=O)F | C/C(C#N)=C\[S-].CC(=[OH+])C(=O)F | 24 ± 1 | 24 ± 2
CC[Si](C)(S)Br.N=C1CCSC1 | CC[Si](C)([S-])Br.[NH2+]=C1CCSC1 | 1 ± 1 | -2 ± 1
F/C(S)=C(/S)Br.NC1=CC(Cl)N1 | F/C(S)=C(/[S-])Br.NC1=[NH+]C(Cl)C1 | -1 ± 1 | -17 ± 1
CC1=NBON1.O=CCB(O)S | CC1=[NH+]OBN1.O=CCB(O)[S-] | 1 ± 1 | -7 ± 1